Partners for N#CCCN: lowest calculated barriers found (gas phase, no zero-point energy; relative to separate molecules; closed-shell steps only; from a machine-learned potential, ±0.03 eV)

- pyrrole → NCCC1=N[C@H]2C=C[C@@H]1N2 (barrier 1.75 eV, reaction energy 1.02 eV)
- water → N=C(O)CCN (barrier 2.45 eV, reaction energy -0.37 eV)
- cyclopentadiene → N#CCCNC1C=CCC1 (barrier 1.97 eV, reaction energy -0.59 eV)
- acetic acid → CC(=O)OC(=N)CCN (barrier 0.95 eV, reaction energy 0.00 eV)
- dimethylborane → CB(C)/N=C\CCN (barrier 0.50 eV, reaction energy -1.46 eV)
- 1-methoxybutadiene → C/C=C\C(NCCC#N)OC (barrier 1.76 eV, reaction energy -0.67 eV)
- hydrogen cyanide → N=CN=C=CCN (barrier 2.02 eV, reaction energy 0.90 eV)
- methyl vinyl ether → COC(C)N=C=CCN (barrier 1.92 eV, reaction energy 0.26 eV)
- hydrogen sulfide → N=C(S)CCN (barrier 2.10 eV, reaction energy -0.20 eV)
- formic acid → N=C(CCN)OC=O (barrier 1.01 eV, reaction energy 0.04 eV)